Lowest calculated barriers found (electronic energies, gas phase; reactants and products apart; closed-shell steps only; machine-learned potential)

Start: B1CC=CC1.C/N=C(\N)O
  CN(C(=N)O)C1CBCC1   barrier 40 ± 1 kcal/mol   ΔE = -16 ± 1 kcal/mol

Start: COC1=NC(C)CN1
  CC1CNC(=O)N1C   barrier 60 ± 1 kcal/mol   ΔE = -24 ± 1 kcal/mol
  COC1=NCC(C)=N1.[H][H]   barrier 70 ± 1 kcal/mol   ΔE = 26 ± 1 kcal/mol
  C=CCNC(=N)OC   barrier 74 ± 1 kcal/mol   ΔE = 15 ± 1 kcal/mol
  C[OH+]C1=NC(C)C[N-]1   barrier 75 ± 1 kcal/mol   ΔE = 66 ± 1 kcal/mol
  COC(=N)N=C(C)C   barrier 81 ± 1 kcal/mol   ΔE = 6 ± 1 kcal/mol
  COC1=N[C-](C)C[NH2+]1   barrier 82 ± 1 kcal/mol   ΔE = 64 ± 1 kcal/mol
  C/C=N/C(=N\C)OC   barrier 106 ± 1 kcal/mol   ΔE = 18 ± 1 kcal/mol

Start: CC/C=C1/OCCC1F
  C/C=C/C1=CCCO1.F   barrier 63 ± 1 kcal/mol   ΔE = 8 ± 1 kcal/mol
  CC/C=C\C(F)CC=O   barrier 112 ± 1 kcal/mol   ΔE = 5 ± 1 kcal/mol

Start: CCC#CP.O=C(O)OCBr
  CC/C=C(\P)OC(=O)OCBr   barrier 33 ± 1 kcal/mol   ΔE = -18 ± 1 kcal/mol
  CCC(=C=P)C(O)(O)OCBr   barrier 41 ± 1 kcal/mol   ΔE = 2 ± 1 kcal/mol

Start: O=C1SC(Cl)=C1Br
  ClC#CBr.O=C=S   barrier 67 ± 1 kcal/mol   ΔE = 18 ± 1 kcal/mol

Start: C=C=CC(S)(CC)/C(F)=C/N
  C=C=C[C@@]1(CC)S[C@@H](N)[C@@H]1F   barrier 50 ± 1 kcal/mol   ΔE = -6 ± 1 kcal/mol
  C=C=C[C@@]1(CC)S[C@@]1(F)CN   barrier 55 ± 1 kcal/mol   ΔE = -3 ± 1 kcal/mol
  C=C=C.CCC(=S)/C(F)=C/N   barrier 67 ± 1 kcal/mol   ΔE = 13 ± 1 kcal/mol
  C=C=CC(=S)/C(F)=C/N.CC   barrier 74 ± 1 kcal/mol   ΔE = 11 ± 1 kcal/mol

Start: O=C1CCCCC1F
  F.O=C1C=CCCC1   barrier 62 ± 1 kcal/mol   ΔE = 7 ± 1 kcal/mol
  OC1=CCCCC1F   barrier 70 ± 1 kcal/mol   ΔE = 7 ± 1 kcal/mol
  C=CCC(F)C(=C)O   barrier 78 ± 1 kcal/mol   ΔE = 30 ± 1 kcal/mol
  C=CCCC(F)C=O   barrier 83 ± 1 kcal/mol   ΔE = 26 ± 1 kcal/mol
  O=CCCC/C=C/F   barrier 87 ± 1 kcal/mol   ΔE = 25 ± 1 kcal/mol
  O=C1CCCC1CF   barrier 98 ± 1 kcal/mol   ΔE = 2 ± 1 kcal/mol

Start: CC/C=C(/C)CC(C)N
  C=C(C)CCC.C=CN   barrier 59 ± 1 kcal/mol   ΔE = 21 ± 1 kcal/mol
  CCC[C@@]1(C)C[C@@H](C)N1   barrier 73 ± 2 kcal/mol   ΔE = 5 ± 1 kcal/mol
  C=CC/C(C)=C\CC.N   barrier 73 ± 1 kcal/mol   ΔE = 17 ± 1 kcal/mol
  CC[C@@H]1N[C@@H](C)C[C@@H]1C   barrier 82 ± 1 kcal/mol   ΔE = -10 ± 1 kcal/mol
  C.CC/C=C(C)\C=C\N   barrier 106 ± 1 kcal/mol   ΔE = 13 ± 1 kcal/mol